Easiest reactions found, calculated (electronic energies, gas phase; products apart; from a machine-learned potential)

Reactant: NCC1(N)SCCSC1=O
Product: C=N.NC1=C(O)SCCS1
Barrier: 42.2 ± 0.7 kcal/mol
Reaction energy: 34.3 ± 0.7 kcal/mol

Reactant: NCC1(N)SCCSC1=O
Product: NCC(=[NH2+])C(=O)SCC[S-]
Barrier: 48.0 ± 0.7 kcal/mol
Reaction energy: 40.2 ± 0.7 kcal/mol

Reactant: NCC1(N)SCCSC1=O
Product: NC/C(N)=C(\O)SCC=S
Barrier: 48.4 ± 0.7 kcal/mol
Reaction energy: 28.1 ± 0.7 kcal/mol

Reactant: NCC1(N)SCCSC1=O
Product: N=C(CN)SCCS[C]O
Barrier: 66.9 ± 0.7 kcal/mol
Reaction energy: 55.2 ± 0.7 kcal/mol

Reactant: NCC1(N)SCCSC1=O
Product: NCC(N)(C=O)SCC=S
Barrier: 70.5 ± 0.7 kcal/mol
Reaction energy: 23.5 ± 0.7 kcal/mol

Reactant: NCC1(N)SCCSC1=O
Product: NCC1(SCCS)NC1=O
Barrier: 71.7 ± 0.7 kcal/mol
Reaction energy: 38.7 ± 0.7 kcal/mol

Reactant: NCC1(N)SCCSC1=O
Product: C=CSC(=O)C(N)(S)CN
Barrier: 83.7 ± 2.1 kcal/mol
Reaction energy: 14.2 ± 0.7 kcal/mol